Isomers by computed energy, kcal/mol (electronic energies, gas phase; best shapes found; machine-learned potential, ±0.5 kcal/mol)

CC(=N)C=C=C[SiH3] < CC(=N)C#CC[SiH3] < CC(N)=C=C=C[SiH3]
0.0, 3.3, 10.9